Computed reactions, easiest found (gas phase, no zero-point energy; relative to the pair in contact; products in contact)

product, barrier, reaction energy (kcal/mol)

Reactions of CC(=O)OC(=O)Cc1cccs1.[C-]#N
C#N.CC(=O)O/C([O-])=C\c1cccs1	10.0 ± 1.0	-4.2 ± 1.0
CC(=O)OC(=O)CC1=CC(C#N)[CH-]S1	39.0 ± 1.0	34.6 ± 1.0

* * *

Reactions of CC(=O)OC(=O)CF.[C-]#N
CC(=O)[O-].N#CC(=O)CF	4.2 ± 0.7	-5.5 ± 0.7

* * *

Reactions of C#CCC(=O)OC(C)=O.[C-]#N
C#CCC(=O)C#N.CC(=O)[O-]	11.0 ± 0.8	-1.0 ± 0.8
C#C/C=C(/[O-])OC(C)=O.C#N	12.9 ± 0.8	-4.5 ± 0.8
CC(=O)OC(=O)C/[C-]=C\C#N	19.9 ± 0.8	-2.9 ± 0.8
C#N.[C-]#CCC(=O)OC(C)=O	20.0 ± 0.8	18.2 ± 0.8
[CH-]=C(C#N)CC(=O)OC(C)=O	22.4 ± 0.8	-1.3 ± 0.8
C#CC[C-](OC#N)OC(C)=O	63.9 ± 0.9	45.7 ± 0.8

* * *

Reactions of CC(=O)OC(=O)Cc1ccc(N)cc1.[C-]#N
CC(=O)[O-].N#CC(=O)Cc1ccc(N)cc1	9.3 ± 1.1	-3.9 ± 1.1
C#N.C=C([O-])OC(=O)Cc1ccc(N)cc1	18.0 ± 1.1	9.3 ± 1.1

* * *

Reactions of CC(=O)OC(=O)C[SiH3].[C-]#N
C#N.CC(=O)O/C([O-])=C/[SiH3]	10.8 ± 0.7	0.1 ± 0.7
C#N.C=C([O-])OC(=O)C[SiH3]	19.6 ± 0.7	6.2 ± 0.7

* * *

Reactions of CC(=O)OC(=O)Cc1ccncc1.[CH2-]C#N
CC#N.CC(=O)O/C([O-])=C/c1ccncc1	5.9 ± 1.1	-31.8 ± 1.1

* * *

Reactions of CC(=O)OC(=O)CBr.[CH2-]C#N
C=C([O-])OC(=O)CBr.CC#N	9.1 ± 0.8	-15.5 ± 0.8

* * *

Reactions of C=CCC(=O)OC(C)=O.[CH2-]C#N
CC(=O)OC(=O)C[CH-]CCC#N	13.3 ± 0.9	0.2 ± 0.9
C=[C-]CC(=O)OC(C)=O.CC#N	16.9 ± 0.8	12.9 ± 0.8

* * *

Reactions of CC(=O)OC(=O)CC1CCC1.[CH2-]C#N
C=C([O-])OC(=O)CC1CCC1.CC#N	9.2 ± 1.0	-12.9 ± 1.0
[CH2-]CCC(CC#N)CC(=O)OC(C)=O	75.5 ± 2.3	14.9 ± 1.0

* * *

Reactions of CC(=O)OC(C)=O.[CH2-]C#N
C=C([O-])OC(C)=O.CC#N	7.0 ± 0.7	-15.2 ± 0.7

* * *

Reactions of CC(=O)OC(=O)C[SiH3].[CH2-]C#N
CC(=O)[O-].N#CCC(=O)C[SiH3]	6.8 ± 0.8	-32.1 ± 0.8
C=C([O-])OC(=O)C[SiH3].CC#N	9.3 ± 0.8	-10.6 ± 0.8
C#C/N=C(/C)[O-].O=C(O)C[SiH3]	46.5 ± 0.8	-2.6 ± 0.8

* * *

Reactions of CC(=O)OCC(=O)OC(C)=O.[O-]O
C=C([O-])OCC(=O)OC(C)=O.OO	1.4 ± 0.5	-11.4 ± 0.5